Loss of acetone, calculated (gas phase, electronic energies; products apart; closed-shell steps only; from a machine-learned potential)

(barrier, reaction energy; kcal/mol)
- C=C(C)OC(C)(CC)C[SiH3] → C/C=C(/C)C[SiH3].CC(C)=O: 38.2 ± 0.7, -1.4 ± 0.7
- C=C(C)OC(C)(CC)C[SiH3] → C=C(CC)C[SiH3].CC(C)=O: 40.3 ± 0.7, 0.4 ± 0.7
- CC(C)(O)C(CO)C1=CC1 → CC(C)=O.OCC=C1CC1: 44.7 ± 0.4, -1.3 ± 0.4
- C=C(C)O[C@]1(N)C[C@H]1C → CC(C)=O.CC1CC1=N: 46.2 ± 0.6, 16.6 ± 0.6
- C=CC(C)OC(C)C → C/C=C\C.CC(C)=O: 48.2 ± 0.3, 0.3 ± 0.3
- CC(C)(O)C(CO)C1=CC1 → CC(C)=O.OCCC1=CC1: 88.1 ± 0.4, 11.6 ± 0.4